Calculated reactions, lowest barriers found (gas phase, electronic energies; reactants and products apart; closed-shell steps only)

reactant: C[C@]12CN1C[C@@H](F)C2=O
product: CC1=NCC(F)C(=O)C1
reaction energy: -85 ± 3 kJ/mol
barrier: 255 ± 9 kJ/mol

reactant: C[C@]12CN1C[C@@H](F)C2=O
product: CC12CN1C=CC2=O.F
reaction energy: 14 ± 3 kJ/mol
barrier: 272 ± 3 kJ/mol

reactant: C[C@]12CN1C[C@@H](F)C2=O
product: C=C1CNCC(F)C1=O
reaction energy: -34 ± 3 kJ/mol
barrier: 315 ± 3 kJ/mol

reactant: C[C@]12CN1C[C@@H](F)C2=O
product: C=CN1CC1(C)C(=O)F
reaction energy: 6 ± 3 kJ/mol
barrier: 323 ± 3 kJ/mol

reactant: C[C@]12CN1C[C@@H](F)C2=O
product: [CH]N1C[C@@H](F)C(=O)[C@@H]1C
reaction energy: 129 ± 3 kJ/mol
barrier: 334 ± 3 kJ/mol

reactant: C[C@]12CN1C[C@@H](F)C2=O
product: CC1(C=O)CN1/C=C/F
reaction energy: 92 ± 3 kJ/mol
barrier: 337 ± 3 kJ/mol

reactant: C[C@]12CN1C[C@@H](F)C2=O
product: C[C@]12CN1C=C[C@@]2(O)F
reaction energy: 8 ± 3 kJ/mol
barrier: 412 ± 9 kJ/mol

reactant: C[C@]12CN1C[C@@H](F)C2=O
product: C[C@]12[C@@H]3N1C[C@@H](F)[C@@]32O
reaction energy: 138 ± 3 kJ/mol
barrier: 463 ± 3 kJ/mol


reactant: CC1(C)OBS1.FC(F)(Cl)CBr
product: CC(C)(S)OBC(Br)C(F)(F)Cl
reaction energy: 7 ± 4 kJ/mol
barrier: 237 ± 4 kJ/mol

reactant: CC1(C)OBS1.FC(F)(Cl)CBr
product: CC1(C)[OH+][BH-](C(Br)C(F)(F)Cl)S1
reaction energy: 62 ± 4 kJ/mol
barrier: 260 ± 4 kJ/mol